Calculated barriers (gas phase, electronic energies; from a machine-learned potential, ±0.6 kcal/mol)

COC(=[NH:1])[O:2][CH2:3][CH:4](C)C → COC([NH2:1])=[O:2].C[C:4](C)=[CH2:3] (fragmentation): broken O2–C3, C4–H5; formed N1–H5; barrier 44.8 kcal/mol

COC(=N)[O:1][CH2:2][CH:3](C)C → COC(=N)[OH:1].C[C:3](C)=[CH2:2] (fragmentation): broken O1–C2, C3–H4; formed O1–H4; barrier 67.5 kcal/mol

CC(C)CO[C:2]([O:1]C)=[NH:3] → CC(C)CO[C:2]#[N:3].C[OH:1] (loss of methanol): broken O1–C2, N3–H4; formed O1–H4; barrier 70.3 kcal/mol

CO[C:1](OCC(C)[CH3:3])=[NH:2] → CO[C@@:1]1([NH2:2])OC[C@H](C)[CH2:3]1 (rearrangement): broken C3–H4; formed C1–C3, N2–H4; barrier 83.0 kcal/mol

CC(C)CO[C:3](=N)[O:2][CH3:1] → CC(C)CO[CH:3]=N.[CH2:1]=[O:2] (loss of formaldehyde): broken C1–H4, O2–C3; formed C3–H4; barrier 100.5 kcal/mol